Computed reactant, transition state and product (gas phase, no zero-point energy; ±0.6 kcal/mol)

C=C=C(C)N(C)C=O → CC#CCO/C=N/C ([3,3] sigmatropic shift)

Start (Å)
C -0.10 -2.40 1.70
C -0.11 -1.36 0.90
C -0.26 -0.42 -0.01
C -1.25 -0.62 -1.13
N 0.46 0.80 -0.02
C 0.30 1.73 -1.13
C 1.33 1.12 0.98
O 1.58 0.43 1.94
H 0.59 -3.22 1.53
H -0.73 -2.44 2.57
H -0.77 -0.59 -2.11
H -2.03 0.14 -1.11
H -1.72 -1.59 -1.01
H 0.92 2.60 -0.93
H -0.73 2.06 -1.23
H 0.62 1.28 -2.07
H 1.80 2.10 0.82

Saddle point (Å), 47.1 kcal/mol above the start
C 0.50 -1.50 1.87
C -0.54 -1.66 0.86
C -0.69 -0.89 -0.14
C -1.52 -0.71 -1.35
N 0.46 0.54 -0.15
C 0.41 1.66 -1.08
C 1.09 0.70 0.95
O 1.21 -0.17 1.91
H 1.30 -2.22 1.73
H 0.13 -1.58 2.89
H -0.91 -0.66 -2.26
H -2.13 0.19 -1.31
H -2.19 -1.56 -1.43
H 1.03 2.49 -0.72
H -0.61 2.01 -1.19
H 0.77 1.35 -2.05
H 1.60 1.63 1.17

Product (Å), +13.8 kcal/mol from the start
C 0.52 -1.22 1.18
C -0.76 -1.25 0.48
C -1.82 -1.31 -0.08
C -3.11 -1.37 -0.77
N 1.52 0.79 -0.27
C 2.05 1.92 -1.02
C 1.26 1.00 0.94
O 0.78 0.06 1.78
H 1.33 -1.47 0.50
H 0.51 -1.91 2.02
H -2.98 -1.38 -1.85
H -3.73 -0.52 -0.50
H -3.65 -2.28 -0.48
H 2.18 2.82 -0.41
H 1.38 2.15 -1.84
H 3.02 1.65 -1.44
H 1.40 1.94 1.47

Changing bonds at start, saddle and product (Å; atoms numbered as listed): C3-N5 1.42, 1.83, 3.96; C1-O8 3.29, 1.51, 1.43


C=C/C(O)=C(\C)C(=S)CBr → C=CC(=O)/C(C)=C(\S)CBr ([1,5] hydrogen shift)

Start (Å)
C -2.44 -1.04 -1.32
C -2.38 -0.28 -0.22
C -1.23 0.54 0.20
O -1.66 1.70 0.67
C 0.10 0.16 0.14
C 0.47 -1.24 -0.30
C 1.16 1.07 0.48
S 1.01 2.63 1.05
C 2.58 0.59 0.30
Br 3.15 -0.40 1.88
H -3.35 -1.54 -1.59
H -1.59 -1.14 -1.99
H -3.26 -0.14 0.39
H -0.87 2.26 0.93
H 0.78 -1.28 -1.34
H -0.37 -1.91 -0.18
H 1.29 -1.62 0.31
H 3.25 1.43 0.22
H 2.70 -0.09 -0.54

Saddle point (Å), 5.4 kcal/mol above the start
C -2.43 -0.98 -1.38
C -2.41 -0.27 -0.24
C -1.27 0.55 0.23
O -1.62 1.66 0.71
C 0.10 0.13 0.14
C 0.44 -1.28 -0.28
C 1.13 1.00 0.47
S 0.93 2.60 1.05
C 2.56 0.58 0.31
Br 3.16 -0.36 1.91
H -3.35 -1.45 -1.70
H -1.57 -1.07 -2.01
H -3.31 -0.14 0.35
H -0.54 2.35 1.00
H 0.71 -1.35 -1.34
H -0.39 -1.95 -0.11
H 1.28 -1.66 0.30
H 3.21 1.44 0.22
H 2.71 -0.11 -0.51

Product (Å), +2.2 kcal/mol from the start
C -2.17 -0.60 -1.72
C -2.41 -0.19 -0.48
C -1.39 0.44 0.40
O -1.77 1.32 1.17
C 0.03 0.03 0.28
C 0.32 -1.43 -0.02
C 1.05 0.90 0.47
S 0.98 2.58 0.93
C 2.47 0.47 0.24
Br 3.25 -0.23 1.89
H -2.97 -0.95 -2.36
H -1.17 -0.58 -2.14
H -3.42 -0.16 -0.08
H -0.30 2.57 1.32
H 0.61 -1.60 -1.06
H -0.55 -2.04 0.18
H 1.13 -1.79 0.61
H 3.10 1.30 -0.05
H 2.55 -0.34 -0.48

Bond lengths, start to saddle to product (Å; atoms in order): O4-H14 1.00, 1.31, 1.93; S8-H14 1.93, 1.50, 1.34


C=C(Cl)[Si](C)(C)CC → C#C[Si](C)(C)CC.Cl (loss of hydrogen chloride)

Start (Å)
C 1.99 -1.46 -1.06
C 1.31 -0.31 -1.04
Cl 2.09 1.13 -1.68
Si -0.42 -0.01 -0.37
C -1.03 -1.63 0.33
C -1.51 0.56 -1.77
C -0.30 1.30 0.95
C 0.69 0.96 2.07
H 2.99 -1.53 -1.45
H 1.52 -2.35 -0.66
H -1.06 -2.41 -0.44
H -2.05 -1.52 0.71
H -0.40 -1.98 1.15
H -1.65 -0.23 -2.51
H -2.49 0.87 -1.41
H -1.05 1.42 -2.28
H -1.30 1.47 1.36
H -0.00 2.24 0.46
H 0.39 0.05 2.60
H 1.69 0.80 1.68
H 0.74 1.76 2.81

Saddle point (Å), 61.9 kcal/mol above the start
C 2.10 -1.60 -1.04
C 1.04 -1.00 -0.74
Cl 2.06 1.28 -1.63
Si -0.55 -0.08 -0.30
C -1.51 -1.47 0.49
C -1.37 0.49 -1.86
C -0.18 1.26 0.93
C 0.84 0.86 2.01
H 2.52 -0.54 -1.44
H 2.63 -2.53 -1.05
H -1.66 -2.31 -0.20
H -2.49 -1.10 0.79
H -1.01 -1.85 1.38
H -1.51 -0.33 -2.56
H -2.35 0.90 -1.62
H -0.77 1.26 -2.34
H -1.13 1.53 1.39
H 0.18 2.13 0.39
H 0.53 -0.04 2.54
H 1.81 0.67 1.56
H 0.96 1.65 2.74

Product (Å), +19.4 kcal/mol from the start
C 2.08 -1.65 -1.09
C 1.05 -1.10 -0.77
Cl 2.47 1.93 -1.95
Si -0.54 -0.28 -0.27
C -1.58 -1.58 0.57
C -1.36 0.36 -1.81
C -0.11 1.11 0.90
C 0.72 0.68 2.11
H 2.24 0.71 -1.61
H 2.99 -2.13 -1.37
H -1.78 -2.41 -0.10
H -2.54 -1.16 0.88
H -1.08 -1.97 1.46
H -1.62 -0.46 -2.48
H -2.28 0.89 -1.55
H -0.70 1.05 -2.34
H -1.05 1.56 1.23
H 0.41 1.88 0.34
H 0.20 -0.07 2.71
H 1.67 0.24 1.80
H 0.95 1.53 2.76

Changing bonds at start, saddle and product (Å; atoms numbered as listed): C1-H9 1.08, 1.21, 2.42; C2-Cl3 1.76, 2.65, 3.55; Cl3-H9 2.82, 1.88, 1.29